Isomers by computed energy, kcal/mol (gas phase, no zero-point energy; best shapes found)

| isomer | energy |
|---|---|
| CCC(=S)SN | 0.0 |
| C=C(C)SSN | 4.1 ± 0.4 |
| C/C=C(\S)SN | 11.6 ± 0.4 |
| C/C=C(/S)SN | 13.4 ± 0.4 |
| C=C(SC)SN | 14.6 ± 0.4 |
| CCC(=[SH+])S[NH-] | 23.4 ± 0.4 |

---

| isomer | energy |
|---|---|
| CC(=P)C(=O)O | 0.0 |
| C=C(P)C(=O)O | 2.1 ± 0.4 |
| CC1(P)OC1=O | 27.4 ± 0.4 |

---

| isomer | energy |
|---|---|
| C/C=C/C(O)=C\C | 0.0 |
| C[C@H]1C(O)=C[C@H]1C | 9.1 ± 0.3 |
| C/C=C/C1(O)CC1 | 13.1 ± 0.3 |

---

| isomer | energy |
|---|---|
| C[C@H]1NCC[C@]1(C)N | 0.0 |
| C=C(N)C(C)NCC | 9.9 ± 0.6 |
| C/C=N\CC[C-](C)[NH3+] | 69.5 ± 0.6 |

---

| isomer | energy |
|---|---|
| C/N=C(/C)C=C=O | 0.0 |
| C/N=C(\C)C=C=O | 1.7 ± 0.5 |
| CC1=CC(=O)N1C | 5.9 ± 0.5 |

---

| isomer | energy |
|---|---|
| CO[C@H]1[C@@H]2CO[C@@]1(F)CN2 | 0.0 |
| CO[C@H]1C=NC[C@]1(F)OC | 3.8 ± 0.7 |
| CO[C@@H]1C(F)=CN[C@H]1CO | 7.5 ± 0.7 |
| COC1=CNCC1(F)OC | 8.5 ± 0.7 |
| C/N=C\CO/C(F)=C/OC | 32.9 ± 0.7 |
| CO[C@H]1[C@@H]2[CH-]O[C@@]1(F)C[NH2+]2 | 66.6 ± 0.7 |

---

| isomer | energy |
|---|---|
| CC(C)C[SiH](F)F | 0.0 |
| CC(C)(F)C[SiH2]F | 50.6 ± 0.5 |
| CCC(F)C[SiH2]F | 54.6 ± 0.5 |
| CC(CF)C[SiH2]F | 57.7 ± 0.5 |

---

| isomer | energy |
|---|---|
| CN1CCC(=S)S1 | 0.0 |
| C=CC(=S)SNC | 10.1 ± 0.5 |
| C=C=C(S)SNC | 34.5 ± 0.5 |
| C/C=C1/S/S1=N\C | 38.5 ± 0.5 |

---

| isomer | energy |
|---|---|
| O=C1CCCN1 | 0.0 |
| ONC1=CCC1 | 82.9 ± 0.4 |
| C1CC2(C1)NO2 | 84.3 ± 0.4 |

---

| isomer | energy |
|---|---|
| C[C@@H]1CC[C@H]2CCN(S)[C@H]21 | 0.0 |
| C=C[C@H]1[C@@H](CC)CCN1S | 21.1 ± 0.7 |
| C/C=C\CCN(S)/C=C\C | 37.4 ± 0.7 |
| C=[C-]C1C(CC)CC[NH+]1S | 94.1 ± 0.7 |